Partners for C#COC(C)=O: lowest computed barriers found (gas phase, electronic energies; reactants and products apart; ±0.02 eV)

barrier and reaction energy in eV
1-methoxybutadiene → COC1C=CCC=C1OC(C)=O   1.00   -2.89
boron trifluoride → C#COB(F)F.CC(=O)F   0.76   +0.36
formic acid → C#COC(C)(O)OC=O   0.67   -0.05
hydroxyborane → CC(=O)O/C=C/BO   0.52   -2.82
vinyl alcohol → C#COC(C)(O)CC=O   0.93   -0.57
dimethylborane → C#COC(C)OB(C)C   0.34   -1.91